Addition: 13 computed examples (gas phase, electronic energies; relative to separate molecules; from a machine-learned potential)

(barrier, reaction energy; kJ/mol)
C=Cc1cc(=O)so1.OC/C(O)=C\S | C[C@H](c1cc(=O)so1)[C@](O)(C=S)CO | 79 ± 4 | -101 ± 4
CC(N=N)ON.NOC/C=C\S | C[C@H](NN[C@H](C=S)CON)ON | 83 ± 4 | -50 ± 4
C#CCP.C[Si]1(F)C=N1 | C[Si@]1(F)N[C@@H]1C=C=CP | 87 ± 3 | -130 ± 3
C=C=CC1C=N1.N/C=C/OCCl | C=C=C[C@H]1N[C@@H]1[C@H](C=N)OCCl | 102 ± 4 | -159 ± 4
C1=NCCO1.[OH+]=C1[BH-]2OC21 | C1COC(/[O+]=C2/[BH-]3OC32)N1 | 113 ± 3 | -43 ± 3
CC1CCN1S.FC1=CP1 | C[C@H]1CCN1S[C@@]1(F)CP1 | 121 ± 3 | -192 ± 3
C=C=C(O)CS.ON1CCC1=S | C=CC(O)(CS)SC1=CCN1O | 131 ± 4 | -71 ± 4
C1CN=NC1.O=C=C1SC1Cl | O=C([C@H]1S[C@@H]1Cl)N1CCC=N1 | 152 ± 3 | -248 ± 3
C/C(O)=C(/P)Br.OC(=S)/C=C/S | C=C(O)[C@](P)(Br)[C@H](CS)C(O)=S | 162 ± 4 | -31 ± 4
CC1=CC=C=C1.CCC(O)(O)F | CC[C@](O)(F)O[C@@]1(C)C=C=CC1 | 169 ± 9 | -64 ± 9
N=C1CC=CN1.O/C=C\CBr | OCC(CBr)NC1=NC=CC1 | 173 ± 3 | -87 ± 3
C#CC1CC=N1.CN(F)C(N)=O | C=C(OC(=N)N(C)F)C1CC=N1 | 207 ± 4 | -49 ± 4
CN1PC1=C=S.O=CNC(=S)S | CN1P/C1=C(\S)O/C=N\C(=S)S | 208 ± 4 | -4 ± 4